Lowest calculated barriers found (gas phase, no zero-point energy; machine-learned potential)

reaction, barrier, reaction energy (kcal/mol)
CO[C-]1[S+]2OC12Cl -> COC(=S)C(=O)Cl | 21 ± 2 | -50 ± 1
CO[C-]1[S+]2OC12Cl -> CC(=O)/C(Cl)=[O+]\[S-] | 65 ± 1 | -2 ± 1